Easiest reactions found, calculated (gas phase, no zero-point energy; products apart; closed-shell steps only)

From C/C(NC(=O)Cl)=C1\CS1
1. C=C([S-])/C(C)=[NH+]/C(=O)Cl; barrier 25.7 ± 2.1 kcal/mol; ΔE = 13.2 ± 0.6 kcal/mol  (ring opening)
2. C/C(=C\C=S)NC(=O)Cl; barrier 62.5 ± 0.7 kcal/mol; ΔE = -11.1 ± 0.6 kcal/mol


From C=C1CCO[C@@H]1N(C)[C@@H](C)F
1. C=NC(C)F.CC1=COCC1; barrier 55.9 ± 0.8 kcal/mol; ΔE = 15.8 ± 0.8 kcal/mol


From C[C@@H](N)[C@H](NC=S)ON
1. C[C@@H](N)[C@H](/N=C/S)ON; barrier 42.4 ± 0.7 kcal/mol; ΔE = 13.1 ± 0.6 kcal/mol  ([1,3] hydrogen shift)
2. CC(N)/C=N/C=S.NO; barrier 66.3 ± 0.6 kcal/mol; ΔE = 33.6 ± 0.6 kcal/mol
3. C=CC(NC=S)ON.N; barrier 72.8 ± 0.6 kcal/mol; ΔE = 22.3 ± 0.6 kcal/mol  (loss of ammonia)


From CC/N=C(\C=C=O)NC
1. CCN/C(C=C=O)=N/C; barrier 44.6 ± 0.6 kcal/mol; ΔE = 0.2 ± 0.6 kcal/mol  ([1,3] hydrogen shift)
2. C#CO.CCN=C=NC; barrier 61.2 ± 0.6 kcal/mol; ΔE = 59.2 ± 0.6 kcal/mol
3. C=C=O.CCN=C=NC; barrier 65.2 ± 0.7 kcal/mol; ΔE = 25.6 ± 0.6 kcal/mol  (loss of ketene)